Substituent effects on [R]CC(=O)OC with phosphaethene, computed (electronic energies, gas phase; relative to separate molecules; lowest routes found; ±3 kJ/mol)

R = fluoromethyl: C=P.COC(=O)CCF → C=POC.O=CCCF

barrier, kJ/mol
C=P.COC(C)=O → C=POC.CC=O: 220
C=P.COC(=O)CC1CCC1 → C=POC.O=CCC1CCC1: 223
C=P.COC(=O)CCF → C=POC.O=CCCF: 220
C=P.CC#CCC(=O)OC → C=POC.CC#CCC=O: 217
C=P.COC(=O)Cc1cccs1 → C=POC.O=CCc1cccs1: 217
C=P.CCCC(=O)OC → C=POC.CCCC=O: 216
C=P.COC(=O)CC(=O)OC → C=POC.COC(=O)CC=O: 221
C=CCC(=O)OC.C=P → C=CCC=O.C=POC: 219